Computed reactions and their energies (gas phase, no zero-point energy; products apart; closed-shell steps only; machine-learned potential, ±0.6 kcal/mol)

reactant: C[C@@H]([SiH3])[C@H](F)[C@@H](C)C=S
product: C/C=C/C(C)C=S.F[SiH3]
reaction energy: -20.0 kcal/mol

reactant: C[C@@H]([SiH3])[C@H](F)[C@@H](C)C=S
product: C[C@H]1CS[SiH2][C@H](C)[C@@H]1F
reaction energy: -43.2 kcal/mol

---

reactant: CC1=NC=C(Cl)CC1
product: CC1=CCC(Cl)C=N1
reaction energy: 3.0 kcal/mol

reactant: CC1=NC=C(Cl)CC1
product: CC1CC=C(Cl)C=N1
reaction energy: 4.3 kcal/mol

reactant: CC1=NC=C(Cl)CC1
product: C=C(Cl)/C=N\C(=C)C
reaction energy: 27.4 kcal/mol

reactant: CC1=NC=C(Cl)CC1
product: C=C1CCC(Cl)C=N1
reaction energy: 3.7 kcal/mol

reactant: CC1=NC=C(Cl)CC1
product: C[C@@H]1N=C[C@@]2(Cl)C[C@@H]12
reaction energy: 13.8 kcal/mol

reactant: CC1=NC=C(Cl)CC1
product: C[C@@]12C[C@@H]1[C@@H](Cl)C=N2
reaction energy: 12.1 kcal/mol

reactant: CC1=NC=C(Cl)CC1
product: C=C1CCC(Cl)=CN1
reaction energy: 3.9 kcal/mol

reactant: CC1=NC=C(Cl)CC1
product: ClC1=CN2CC2CC1
reaction energy: 23.2 kcal/mol

---

reactant: C[SiH2]C(F)C(N)=O
product: C[SiH2]O/C(N)=C/F
reaction energy: 2.9 kcal/mol

reactant: C[SiH2]C(F)C(N)=O
product: C[SiH2]C(F)C(=N)O
reaction energy: 13.0 kcal/mol

reactant: C[SiH2]C(F)C(N)=O
product: C[SiH](F)CC(N)=O
reaction energy: -59.4 kcal/mol

reactant: C[SiH2]C(F)C(N)=O
product: C[SiH2]/C(F)=C(/N)O
reaction energy: 21.4 kcal/mol

reactant: C[SiH2]C(F)C(N)=O
product: C/[SiH]=C/C(N)=O.F
reaction energy: 22.5 kcal/mol

---

reactant: NC/N=C(\O)S
product: NCNC(O)=S
reaction energy: -15.1 kcal/mol

reactant: NC/N=C(\O)S
product: NCN=C=S.O
reaction energy: 3.4 kcal/mol

reactant: NC/N=C(\O)S
product: N/C=N/C(=O)S.[H][H]
reaction energy: 10.2 kcal/mol

reactant: NC/N=C(\O)S
product: NCN=C=O.S
reaction energy: 2.5 kcal/mol

---

reactant: Cc1ccc(C2CCO2)cc1
product: C=C.Cc1ccc(C=O)cc1
reaction energy: 2.8 kcal/mol

reactant: Cc1ccc(C2CCO2)cc1
product: C1=COC1.Cc1ccccc1
reaction energy: 31.5 kcal/mol

---

reactant: COC(O)(S)CC(C)C
product: COC(=O)CC(C)C.S
reaction energy: -9.2 kcal/mol

reactant: COC(O)(S)CC(C)C
product: CC(C)CC(O)=S.CO
reaction energy: 3.7 kcal/mol

reactant: COC(O)(S)CC(C)C
product: COC(=S)CC(C)C.O
reaction energy: -0.8 kcal/mol

reactant: COC(O)(S)CC(C)C
product: CC(C)CC(=O)S.CO
reaction energy: 1.6 kcal/mol

reactant: COC(O)(S)CC(C)C
product: CO/C(S)=C\C(C)C.O
reaction energy: 17.2 kcal/mol

reactant: COC(O)(S)CC(C)C
product: CC(C)/C=C(\O)S.CO
reaction energy: 20.8 kcal/mol

reactant: COC(O)(S)CC(C)C
product: CC(C)C.COC(O)=S
reaction energy: -1.1 kcal/mol